Ring opening, calculated (electronic energies, gas phase; from a machine-learned potential)

reaction energy in kJ/mol
CC1=NN=C=NC1>>C=C(C)/N=N\C#N  -56 ± 2
C=C1OC2(CNC2)N1C>>C=C([O-])[N+](C)=C1CNC1  30 ± 3
NSC1=NCC1Cl>>C=N/C(=C/Cl)SN  11 ± 2
SC1=C2C=C[C]N2S1>>S=C(S)C1=CC=C=N1  -23 ± 9
BrC1C=C[C]S1>>S=C=C/C=C/Br  -83 ± 2
CC(O)P1NN1C>>CN=P(=N)C(C)O  -102 ± 2
CCCC1=NCC1O>>C=N/C(=C\O)CCC  -36 ± 2
CC1=C=COC=C1N>>C#C/C(C)=C(/N)C=O  -106 ± 2
CC1(CO)CN2ON=C21>>CC1(CO)CN=C1N=O  -170 ± 9
CN[C@@]12OC[C@@H]1O2>>C/[NH+]=C1\OCC1[O-]  25 ± 2
CC1=NOCN=C1>>C=N/C=C(/C)N=O  109 ± 2
CCSC1(N)C=CC1>>C=C/C=C(/N)SCC  -62 ± 2
OC1NN=C(Cl)N1>>N=C(Cl)[N-]/[NH+]=C\O  42 ± 2